Isomers by computed energy, kcal/mol (gas phase, no zero-point energy; best shapes found; ±0.6 kcal/mol)

COC1=C(C)NC(CC=N)S1  0.0
COC1=C(C)NC(/C=C\N)S1  2.9
COC1=C(C)N2[C@@H](C[C@H]2N)S1  7.0
CO/C([S-])=C(C)/[NH+]=C\CC=N  10.8

---

CC(CN)P(OS)OC=O  0.0
C[C@H](CN)P1OS[C@H](O)O1  3.3
NCC(CC=O)P(O)OS  6.2

---

COC(=O)C1CNC1  0.0
C=NC/C=C(\O)OC  15.2
COC(O)=C1CNC1  31.6

---

C=C(C)C(=C)C=N  0.0
C=C1C(C)=CC1N  11.2
C=C=C(C)/C=C\N  11.5
C=C=C(C)/C=C/N  12.3
C=C1[C@H](C)[C@H]2N[C@@H]12  25.2
CC1=C(C)[C@H]2N[C@@H]12  34.5

---

C=NC(=S)C(C)CC  0.0
CC/C=C/C(S)=N\C  3.5
C=C(CC)/C(S)=N\C  4.8
C=N[C@]1(S)C[C@H]1CC  18.3

---

CC(C)S[Si]1(C)CN1  0.0
C[C@H](S)C[Si@]1(C)CN1  17.7
CC(S)/C=[Si](\C)CN  40.4
[CH]N[Si@H](C)C[C@H](C)S  40.4
CC(S)/C=[Si](/C)CN  40.6